Isomers by computed energy, kcal/mol (gas phase, electronic energies; best shapes found; ±0.6 kcal/mol)

| isomer | energy |
|---|---|
| C[C@@H]1CC[C@@](C)(F)O1 | 0.0 |
| C[C@@H]1CCO[C@@]1(C)F | 2.9 |
| CO[C@@]1(F)CC[C@H]1C | 28.1 |
| C[C@@H]1CC[C@@]1(C)OF | 98.1 |

| isomer | energy |
|---|---|
| CCCC(=C=N)C(=O)NC | 0.0 |
| CCCO/C(C=C=N)=N\C | 29.1 |
| CCCOC(=C=C=N)NC | 37.6 |